Partners for O=C=C[SiH3]: lowest calculated barriers found (electronic energies, gas phase; reactants and products apart; closed-shell steps only; from a machine-learned potential)

| partner | products | barrier (kcal/mol) | reaction energy (kcal/mol) |
|---|---|---|---|
| trimethylphosphine | CP(C)CC(=O)C[SiH3] | 69.6 ± 0.6 | -20.5 ± 0.6 |
| dimethylborane | CB(C)C([SiH3])C=O | 5.9 ± 0.5 | -29.4 ± 0.5 |
| nitrone | CN1CO/C(=C/[SiH3])O1 | 9.0 ± 0.6 | -16.9 ± 0.6 |
| phenol | O=C1C=CC=CC1C(=O)C[SiH3] | 33.0 ± 0.8 | -1.4 ± 0.8 |
| trimethylamine | CC([SiH3])C(=O)N(C)C | 63.5 ± 2.1 | -36.2 ± 0.6 |
| imidazole | O=C1[C@H]2C=N[C@H](N2)[C@H]1[SiH3] | 39.0 ± 0.7 | 1.9 ± 0.6 |
| hydrogen bromide | O=C(Br)C[SiH3] | 13.6 ± 0.3 | -21.8 ± 0.4 |
| phosphine | O/C(P)=C\[SiH3] | 43.8 ± 0.3 | -9.3 ± 0.4 |
| borane | BO/C=C\[SiH3] | 4.7 ± 0.4 | -49.7 ± 0.4 |
| water | C=C=O.O[SiH3] | 33.2 ± 0.4 | -12.2 ± 0.3 |
| ozone | O=C1OOOC1[SiH3] | 10.4 ± 0.5 | -56.6 ± 0.5 |